Calculated barriers (gas phase, no zero-point energy; relative to separate molecules; from a machine-learned potential)

reactant: C/C(=C/O)N1C=CO1
product: CC(=C/O)/N=C/C=O
barrier: 0.24 ± 0.02 eV

reactant: C/C(=C/O)N1C=CO1
product: CC(=C/O)/N=C\C=O
barrier: 0.94 ± 0.09 eV

* * *

reactant: Br[C@@]12CC[C@@H]1P2.COC1(C)N=N1
product: CO[C@]1(C)NN1P1[C@H]2CC[C@]21Br
barrier: 1.60 ± 0.09 eV

* * *

reactant: O=C1OC(=S)C[C@@H](S)[C@H]1Br
product: O=C1S[C@H](CC(O)=S)[C@H]1Br
barrier: 2.11 ± 0.03 eV

reactant: O=C1OC(=S)C[C@@H](S)[C@H]1Br
product: O=C1O[C@]2(S)C[C@@H](S2)[C@H]1Br
barrier: 2.28 ± 0.03 eV

reactant: O=C1OC(=S)C[C@@H](S)[C@H]1Br
product: O=C(O)[C@H](Br)[C@H]1CC(=S)S1
barrier: 2.35 ± 0.03 eV

reactant: O=C1OC(=S)C[C@@H](S)[C@H]1Br
product: O/C(=C\Br)OC(=S)CC=S
barrier: 2.40 ± 0.03 eV

reactant: O=C1OC(=S)C[C@@H](S)[C@H]1Br
product: O[C@@]12OC(=S)C[C@@H](S1)[C@H]2Br
barrier: 2.43 ± 0.03 eV

reactant: O=C1OC(=S)C[C@@H](S)[C@H]1Br
product: O=C1OC(S)=C[C@@H](S)[C@H]1Br
barrier: 2.53 ± 0.03 eV

reactant: O=C1OC(=S)C[C@@H](S)[C@H]1Br
product: O=C=C(Br)C(S)CC(O)=S
barrier: 2.68 ± 0.03 eV

reactant: O=C1OC(=S)C[C@@H](S)[C@H]1Br
product: O=C(O)[C@H](Br)[C@H](S)C=C=S
barrier: 2.70 ± 0.03 eV

reactant: O=C1OC(=S)C[C@@H](S)[C@H]1Br
product: OC1=C(Br)C(S)CC(=S)O1
barrier: 3.23 ± 0.03 eV

reactant: O=C1OC(=S)C[C@@H](S)[C@H]1Br
product: C=C1OC(=O)C(Br)CSS1
barrier: 3.80 ± 0.03 eV